Lowest calculated barriers found (gas phase, electronic energies; reactants and products apart; machine-learned potential)

CC12CC1=C2Br.O=c1[nH]occ1O
1. CC1=C(Br)C(Oc2[nH+]occ2[O-])C1; activation energy -31 ± 4 kJ/mol   ΔE -156 ± 4 kJ/mol
2. C[C@]12C=C1[C@@]2(Br)O[C@@H]1NOC=C1O; activation energy 213 ± 4 kJ/mol   ΔE 94 ± 4 kJ/mol  (addition)

C#CC(CCC=C)C(C)=O
1. C#CC1=C(C)OCCCC1; activation energy 199 ± 2 kJ/mol   ΔE -14 ± 2 kJ/mol
2. C=CCCC1=C=COC1C; activation energy 270 ± 2 kJ/mol   ΔE 149 ± 2 kJ/mol
3. C#C/C(CCC=C)=C(/C)O; activation energy 282 ± 2 kJ/mol   ΔE 12 ± 2 kJ/mol  ([1,3] hydrogen shift)
4. C=C=CCCC=C.C=C=O; activation energy 292 ± 2 kJ/mol   ΔE 112 ± 2 kJ/mol  (loss of ketene)

C[C+](C)C
1. C[CH+]CC; activation energy 141 ± 1 kJ/mol   ΔE 51 ± 1 kJ/mol

COC1OC=C1C=O
1. COC=C(C=O)C=O; activation energy 40 ± 1 kJ/mol   ΔE -99 ± 1 kJ/mol  (ring opening)
2. C#CC=O.COC=O; activation energy 215 ± 1 kJ/mol   ΔE 23 ± 1 kJ/mol  (retro-[2+2] cycloaddition)
3. C=O.O=CC1=COC1; activation energy 238 ± 2 kJ/mol   ΔE 66 ± 1 kJ/mol  (loss of formaldehyde)